Partners for C=C=CN(C)C: lowest computed barriers found (gas phase, electronic energies; reactants and products apart)

barrier and reaction energy in kcal/mol
hydrogen bromide → C=CC(Br)N(C)C   -1.2 ± 0.5   -35.5 ± 0.6
phosphoric acid → C=CC(OP(=O)(O)O)N(C)C   6.9 ± 0.8   -28.1 ± 0.8
nitrone → C=C1CN(C)OC1N(C)C   8.2 ± 0.7   -45.8 ± 0.8
phosphaethene → CPCC#CN(C)C   14.7 ± 0.6   -27.7 ± 0.6
hydrogen sulfide → C=CC(S)N(C)C   14.8 ± 0.5   -29.5 ± 0.5
vinyl alcohol → C=CC(CC=O)N(C)C   16.1 ± 0.6   -38.6 ± 0.6
cyclopentadiene → C=C1[C@@H]2C=C[C@@H](C2)[C@@H]1N(C)C   17.4 ± 0.8   -36.2 ± 0.8
phosphine → C=CC(P)N(C)C   29.0 ± 2.1   -30.6 ± 0.5
methanol → C=CC(OC)N(C)C   31.1 ± 0.6   -29.1 ± 0.6
formic acid → C=C(CN(C)C)OC=O   38.8 ± 0.6   -24.6 ± 0.6
dimethylamine → CC#CN(C)C.CNC   40.0 ± 0.7   1.1 ± 0.7